Computed reactions, easiest found (gas phase, electronic energies; products apart; closed-shell steps only)

{
 "reactant": "C=C(Br)C(F)(S)C(C)=O",
 "reactions_kcal_mol": [
  {
   "product": "C=C(Br)[C@@]1(F)S[C@@]1(C)O",
   "barrier": 28.8,
   "reaction_energy": 5.5,
   "error": 0.6
  },
  {
   "product": "C=C(Br)C(=S)C(C)=O.F",
   "barrier": 45.0,
   "reaction_energy": 7.7,
   "error": 0.6,
   "type": "loss of hydrogen fluoride"
  },
  {
   "product": "CC(=O)S/C(F)=C(\\C)Br",
   "barrier": 49.5,
   "reaction_energy": -7.6,
   "error": 0.6
  },
  {
   "product": "CC1(S)OCC(Br)=C1F",
   "barrier": 60.3,
   "reaction_energy": 4.0,
   "error": 0.6
  },
  {
   "product": "Br.C#CC(F)(S)C(C)=O",
   "barrier": 72.7,
   "reaction_energy": 36.5,
   "error": 0.6,
   "type": "loss of hydrogen bromide"
  },
  {
   "product": "C=C(O)C(F)(S)C(=C)Br",
   "barrier": 74.1,
   "reaction_energy": 12.1,
   "error": 0.7,
   "type": "[1,3] hydrogen shift"
  }
 ]
}

---

{
 "reactant": "C=COC(OCN)=C(C)C",
 "reactions_kcal_mol": [
  {
   "product": "C=COC(=O)C(C)C.C=N",
   "barrier": 27.8,
   "reaction_energy": -6.2,
   "error": 0.7
  },
  {
   "product": "C=C(C)[C@@]1(OCN)O[C@H]1C",
   "barrier": 52.8,
   "reaction_energy": 2.9,
   "error": 0.7
  },
  {
   "product": "C=COCN.CC(C)=C=O",
   "barrier": 65.5,
   "reaction_energy": 12.9,
   "error": 0.7
  },
  {
   "product": "C=C.C=C(C)C(=O)OCN",
   "barrier": 69.4,
   "reaction_energy": -10.4,
   "error": 0.8,
   "type": "loss of ethylene"
  }
 ]
}

---

{
 "reactant": "C[SiH2]C1=CCCC(C)S1",
 "reactions_kcal_mol": [
  {
   "product": "C=CC.C=CC(=S)[SiH2]C",
   "barrier": 56.1,
   "reaction_energy": 45.8,
   "error": 0.6,
   "type": "retro-[4+2] cycloaddition"
  },
  {
   "product": "C=CCC/C=C(\\S)[SiH2]C",
   "barrier": 70.5,
   "reaction_energy": 23.6,
   "error": 0.6
  },
  {
   "product": "C/C=C/C/C=C(\\S)[SiH2]C",
   "barrier": 72.7,
   "reaction_energy": 21.8,
   "error": 2.1
  },
  {
   "product": "C/C=C\\CCC(=S)[SiH2]C",
   "barrier": 79.5,
   "reaction_energy": 23.7,
   "error": 0.6
  },
  {
   "product": "C[C@@H]1CCC=C[Si@@H](C)S1",
   "barrier": 80.8,
   "reaction_energy": -17.0,
   "error": 0.6
  }
 ]
}

---

{
 "reactant": "CCC(=O)C(=S)C#CBr",
 "reactions_kcal_mol": [
  {
   "product": "C=C.O=C=C(S)C#CBr",
   "barrier": 54.3,
   "reaction_energy": 38.6,
   "error": 0.7,
   "type": "loss of ethylene"
  },
  {
   "product": "CC=C=O.S=C=C=CBr",
   "barrier": 61.2,
   "reaction_energy": 20.4,
   "error": 0.6
  },
  {
   "product": "O=C1CC/C(=C/Br)C1=S",
   "barrier": 65.7,
   "reaction_energy": -35.2,
   "error": 2.1
  }
 ]
}

---

{
 "reactant": "CC(=N)C/C=C/N(C)C",
 "reactions_kcal_mol": [
  {
   "product": "C[C@@H]1C=C[C@H](N(C)C)N1",
   "barrier": 59.8,
   "reaction_energy": 0.7,
   "error": 0.7
  },
  {
   "product": "C/C(N)=C\\C=C\\N(C)C",
   "barrier": 64.7,
   "reaction_energy": 0.4,
   "error": 0.6,
   "type": "[1,3] hydrogen shift"
  },
  {
   "product": "C.CN(C)/C=C/CC#N",
   "barrier": 100.7,
   "reaction_energy": 4.4,
   "error": 0.7,
   "type": "loss of methane"
  }
 ]
}

---

{
 "reactant": "BC(C)/C(=C/C)N=C=O",
 "reactions_kcal_mol": [
  {
   "product": "BOC#N.CC=C=CC",
   "barrier": 41.8,
   "reaction_energy": 28.9,
   "error": 0.7
  },
  {
   "product": "C[C@@H]1B[C@H](C)/C1=N/C=O",
   "barrier": 45.5,
   "reaction_energy": 14.7,
   "error": 0.6
  },
  {
   "product": "BC(C)/C(C=C)=N/C=O",
   "barrier": 48.7,
   "reaction_energy": 20.6,
   "error": 0.6,
   "type": "[1,5] hydrogen shift"
  },
  {
   "product": "C/C=C1\\N=COBC1C",
   "barrier": 54.8,
   "reaction_energy": -35.1,
   "error": 0.7
  },
  {
   "product": "BC(C)=C=CC.N#CO",
   "barrier": 66.1,
   "reaction_energy": 50.7,
   "error": 0.6
  },
  {
   "product": "CCC1=NC(=O)BC1C",
   "barrier": 70.2,
   "reaction_energy": -3.5,
   "error": 0.7
  }
 ]
}

---

{
 "reactant": "CS(=O)(=O)O[C@@H]1CCC[C@H]1S",
 "reactions_kcal_mol": [
  {
   "product": "CS(=O)(=O)O.SC1C=CCC1",
   "barrier": 38.6,
   "reaction_energy": 16.0,
   "error": 0.8
  },
  {
   "product": "CS(=O)(=O)O.SC1=CCCC1",
   "barrier": 47.0,
   "reaction_energy": 14.3,
   "error": 0.8
  },
  {
   "product": "CS1(O)OSC2CCCC2O1",
   "barrier": 85.2,
   "reaction_energy": 52.7,
   "error": 0.8
  },
  {
   "product": "CS(=O)OC1CCCC1SO",
   "barrier": 85.9,
   "reaction_energy": 23.7,
   "error": 0.8
  },
  {
   "product": "C[SH](=O)=O.O=C1CCCC1S",
   "barrier": 96.9,
   "reaction_energy": 22.7,
   "error": 0.8
  }
 ]
}

---

{
 "reactant": "N#COC(=S)CSN1CN1",
 "reactions_kcal_mol": [
  {
   "product": "O=C=NS[C]CSN1CN1",
   "barrier": 24.8,
   "reaction_energy": 16.0,
   "error": 0.7,
   "type": "[2,3] sigmatropic shift"
  },
  {
   "product": "[CH2-]/[NH+]=N/SCC(=S)OC#N",
   "barrier": 33.9,
   "reaction_energy": -1.6,
   "error": 0.7,
   "type": "ring opening"
  },
  {
   "product": "N=C=O.S=C=CSN1CN1",
   "barrier": 35.8,
   "reaction_energy": -2.1,
   "error": 0.7,
   "type": "loss of isocyanic acid"
  },
  {
   "product": "N#COC(=S)CSNC=N",
   "barrier": 40.1,
   "reaction_energy": -44.4,
   "error": 0.7
  },
  {
   "product": "C1N=N1.N#COC(=S)CS",
   "barrier": 52.4,
   "reaction_energy": 4.7,
   "error": 2.1
  }
 ]
}